Partners for OB(O)CN=C=S: lowest calculated barriers found (gas phase, no zero-point energy; relative to separate molecules; closed-shell steps only; machine-learned potential, ±3 kJ/mol)

formonitrile oxide: O/N=C\OB(O)CN=C=S, barrier 133 kJ/mol, ΔE -89 kJ/mol
furan: OB(O)C/N=C1\S[C@@H]2C=C[C@H]1O2, barrier 111 kJ/mol, ΔE 17 kJ/mol
ozone: OB(O)CN1OOOC1=S, barrier 138 kJ/mol, ΔE -56 kJ/mol
phosphine: OB(O)CNC(P)=S, barrier 235 kJ/mol, ΔE -71 kJ/mol
hydrogen sulfide: OB(O)CN=C(S)S, barrier 166 kJ/mol, ΔE -6 kJ/mol
dimethylborane: CB(C)S/C=N/CB(O)O, barrier 56 kJ/mol, ΔE -126 kJ/mol